Calculated barriers for different R in [R]CC(O)=CB(O)O ([1,3] hydrogen shift) (electronic energies, gas phase; closed-shell steps only; lowest routes found; ±0.03 eV)

R = aminomethyl: NCC/C(O)=C/B(O)O → NCCC(=O)CB(O)O

| R | barrier (eV) | reaction energy (eV) |
|---|---|---|
| methylsulfonyl | 2.75 | -0.03 |
| 2-furyl | 2.53 | -0.11 |
| chloromethyl | 2.50 | -0.09 |
| H | 2.47 | -0.25 |
| aminomethyl | 2.46 | -0.21 |